Calculated barriers for different R in [R]C#C with hydrogen sulfide (addition) (gas phase, electronic energies; relative to separate molecules; lowest routes found; machine-learned potential, ±0.019 eV)

R = trifluoromethoxy: C#COC(F)(F)F.S → C=C(S)OC(F)(F)F

R,barrier relative to R = H / eV,reaction energy / eV
methylthio,-0.63,-1.57
trifluoromethoxy,-0.40,-1.98
2-oxopropyl,-0.19,-1.53
propargyl,-0.06,-1.59
cyano,-0.05,-1.51
H,0.00,-1.53
(R = H: 2.31 eV)